Calculated reaction energies (gas phase, no zero-point energy; products apart; closed-shell steps only)

CC#CC(=O)CNC

| product | reaction energy (kJ/mol) |
|---|---|
| C=C=C=C(O)CNC | 78 ± 2 |
| C#CC.C=NC.[C-]#[O+] | 107 ± 2 |
| CC#C/C(O)=C\NC | 28 ± 2 |
| CC1=CC(=O)CN1C | -167 ± 2 |

C=CC(=O)C(C)ONS

| product | reaction energy (kJ/mol) |
|---|---|
| C=CC(=O)C(C)O.N=S | -19 ± 9 |
| C=C=C(O)C(C)ONS | 105 ± 3 |